Computed reactions, easiest found (gas phase, electronic energies; products apart; closed-shell steps only; from a machine-learned potential, ±0.03 eV)

Start: CSC(N)(O)CO

| product | barrier (eV) | reaction energy (eV) | kind |
|---|---|---|---|
| CS.NC(=O)CO | 1.59 | -0.03 | loss of methanethiol |
| CSC(=O)CO.N | 1.64 | 0.09 | loss of ammonia |
| CS.N=C(O)CO | 2.22 | 0.52 | loss of methanethiol |
| CS/C(N)=C\O.O | 2.72 | 0.66 | loss of water |

Start: C#COC/C(F)=C(\O)CO

| product | barrier (eV) | reaction energy (eV) | kind |
|---|---|---|---|
| C=C(F)C(O)(C=C=O)CO | 0.83 | -1.87 | [3,3] sigmatropic shift |
| C=C(F)C(=O)CO.C=C=O | 0.94 | -1.43 | loss of ketene |
| C#CO.C=C(F)C(=O)CO | 1.27 | 0.03 |  |
| C#COC[C@@H](F)[C@]1(O)CO1 | 3.06 | 0.33 |  |

Start: CCOC(Cl)N(C)/N=C/NN

| product | barrier (eV) | reaction energy (eV) | kind |
|---|---|---|---|
| CCOC(Cl)[NH+](C)/N=[C-]/NN | 2.32 | 1.97 | [1,3] hydrogen shift |
| CCOC(Cl)N(C)N/C=N/N | 2.43 | 0.09 | [1,3] hydrogen shift |
| CCOC(Cl)N(C)/N=[C-]/N[NH3+] | 2.99 | 2.95 | [1,3] hydrogen shift |
| N=N.[CH]NN(C)C(Cl)OCC | 3.38 | 2.86 |  |